Nc1ccccn1 with 10 partners: lowest computed barriers found (gas phase, no zero-point energy; relative to separate molecules; machine-learned potential, ±0.8 kcal/mol)

| partner | products | barrier (kcal/mol) | reaction energy (kcal/mol) |
|---|---|---|---|
| silane | NC1=NCC=CC1[SiH3] | 41.2 | -0.2 |
| cyclopentadiene | N[C@@]12C=C[C@@H](C=N1)[C@@H]1CC=C[C@@H]12 | 30.8 | 2.3 |
| 2-methoxybutadiene | C=C[C@@]1(OC)C[C@@H]2C=C[C@@]1(N)N=C2 | 34.7 | 10.8 |
| imidazole | NC1=N[C@@H]2C=C[C@H]1[C@H]1NC=N[C@H]12 | 37.5 | 10.1 |
| N,N-dimethylvinylamine | CN(C)[C@@H]1C[C@]2(N)C=C[C@H]1C=N2 | 36.0 | 6.1 |
| 1,3-butadiene | C=C[C@@H]1C[C@]2(N)C=C[C@H]1C=N2 | 34.4 | 3.5 |
| methylborane | CBC1C=NC(N)=CC1 | 14.1 | 2.2 |
| methyl vinyl ether | CO[C@@H]1C[C@@H]2C=C[C@H]1N=C2N | 32.3 | -5.1 |
| pyridine | NC1=N[C@@H]2C=C[C@H]1[C@@H]1N=CC=C[C@@H]12 | 44.3 | 22.4 |
| nitrone | CN(O)Cn1ccccc1=N | 10.4 | -6.9 |